Calculated relative energies of isomers, kJ/mol (electronic energies, gas phase; best shapes found; machine-learned potential, ±3 kJ/mol)

CC(=O)CN=C=NC(C)=[OH+]  0
CC(=O)CN=C=[NH+]C(C)=O  29
CC(=O)[NH2+]C#[N+]/C=C(/C)[O-]  232